Reactions found by calculation (gas phase, no zero-point energy; reactants and products apart; closed-shell steps only; from a machine-learned potential, ±2 kJ/mol)

reactant: Cc1ccc(C[C:1]#[N:2])cc1.[NH3:3]
product: Cc1ccc(C[C:1](=[NH:2])[NH2:3])cc1
bonds: broken N3-H4; formed C1-N3, N2-H4
barrier: 232 kJ/mol
reaction energy: -44 kJ/mol

reactant: Cc1cc[c:1](CC#N)[cH:2]c1.[NH3:3]
product: CC1=C[C@H:2]([NH2:3])[C@@H:1](CC#N)C=C1
bonds: broken N3-H4; formed C1-H4, C2-N3
barrier: 284 kJ/mol
reaction energy: 75 kJ/mol

reactant: Cc1ccc(CC#N)[cH:1][cH:2]1.[NH3:3]
product: CC1=CC=C(CC#N)[CH2:1][CH:2]1[NH2:3]
bonds: broken N3-H4; formed C1-H4, C2-N3
barrier: 289 kJ/mol
reaction energy: 68 kJ/mol

reactant: Cc1cc[c:1](CC#N)[cH:2]c1.[NH3:3]
product: CC1=C[CH2:2][C:1](CC#N)([NH2:3])C=C1
bonds: broken N3-H4; formed C1-N3, C2-H4
barrier: 308 kJ/mol
reaction energy: 64 kJ/mol

* * *

reactant: OCCC[C:1]#[N:2].[NH3:3]
product: OCCC[C:1](=[NH:2])[NH2:3]
bonds: broken N3-H4; formed C1-N3, N2-H4
barrier: 237 kJ/mol
reaction energy: -39 kJ/mol

reactant: N#CCC[CH2:1][OH:2].[NH3:3]
product: N#CCC[CH2:1][NH2:3].[OH2:2]
bonds: broken C1-O2, N3-H4; formed C1-N3, O2-H4
barrier: 342 kJ/mol
reaction energy: -12 kJ/mol

* * *

reactant: FC(F)(F)OC[C:1]#[N:2].[NH3:3]
product: FC(F)(F)OC[C:1](=[NH:2])[NH2:3]
bonds: broken N3-H4; formed C1-N3, N2-H4
barrier: 211 kJ/mol
reaction energy: -66 kJ/mol

reactant: N#C[CH2:1][O:2]C(F)(F)F.[NH3:3]
product: FC(F)(F)[OH:2].N#C[CH2:1][NH2:3]
bonds: broken C1-O2, N3-H4; formed C1-N3, O2-H4
barrier: 256 kJ/mol
reaction energy: -30 kJ/mol

* * *

reactant: N#CCC[CH:1]=[CH2:2].[NH3:3]
product: N#CCC[CH2:1][CH2:2][NH2:3]
bonds: broken N3-H4; formed C1-H4, C2-N3
barrier: 216 kJ/mol
reaction energy: -63 kJ/mol

reactant: C=CC[CH2:1]C#[N:2].N
product: C=CC[CH:1]=C=[NH:2].N
bonds: broken C1-H3; formed N2-H3
barrier: 230 kJ/mol
reaction energy: 114 kJ/mol

reactant: N#CCC[CH:1]=[CH2:2].[NH3:3]
product: N#CCC[CH:1]([CH3:2])[NH2:3]
bonds: broken N3-H4; formed C1-N3, C2-H4
barrier: 232 kJ/mol
reaction energy: -72 kJ/mol

reactant: C=CCC[C:1]#[N:2].[NH3:3]
product: C=CCC[C:1](=[NH:2])[NH2:3]
bonds: broken N3-H4; formed C1-N3, N2-H4
barrier: 244 kJ/mol
reaction energy: -34 kJ/mol